Ring closure (ring of 6): 7 computed examples (electronic energies, gas phase)

barrier, reaction energy in kJ/mol
C=[O+]COC(C)=O>>CC1=[O+]COCO1  4 ± 1  -80 ± 1
C=C(C=O)CC(C)(C)BS>>C=C1C=[O+][BH-](S)C(C)(C)C1  39 ± 3  -23 ± 3
C=N/C=C(/C)C(=C)CC>>CCC1=C(C)C=NCC1  99 ± 3  -97 ± 3
C/C(CN)=C(\[SiH3])C#CF>>CC1=C([SiH3])[C-]=C(F)[NH2+]C1  102 ± 3  81 ± 3
C=C/C=C(\C(=C)C)C(C)(Cl)Cl>>CC1=C(C(C)(Cl)Cl)C=CCC1  133 ± 3  -70 ± 3
C=C(C)C#CC(O)=S>>CC1=C=C=C(O)SC1  192 ± 2  164 ± 2
C/N=N/[C@H]1O[C@H](S)C=CS1>>CN1[N-][C@H]2O[C@H](S)[C@@H]1C=[S+]2  222 ± 9  81 ± 3